Calculated relative energies of isomers, kcal/mol (gas phase, electronic energies; best shapes found; machine-learned potential, ±0.4 kcal/mol)

CCC(C)OC/N=C\O  0.0
CCC(C)O/C=N/CO  0.7
C=N[C@H](O)O[C@H](C)CC  6.9

CC(F)=C=CBr  0.0
C#CC(C)(F)Br  1.0
CC(Br)=C=CF  1.6
C#CC(F)CBr  2.4
CC1(F)C=C1Br  11.6